Calculated reaction energies (gas phase, electronic energies; relative to separate molecules; closed-shell steps only; from a machine-learned potential, ±3 kJ/mol)

From CC1(NO)CC1.O/N=C\S

| product | reaction energy (kJ/mol) | kind |
|---|---|---|
| CC1(N(O)C(S)NO)CC1 | -21 | addition |